Calculated reactions (electronic energies, gas phase; ±0.03 eV)

**C#CC(C#CCN)CO**
  C=C=CC#CCN.C=O   barrier 1.99 eV  (loss of formaldehyde)
  C#CC=C=CCN.C=O   barrier 2.04 eV  (loss of formaldehyde)
  C#CC(C#C)CO.C=N   barrier 3.38 eV
  C#CC1C=C(CN)OC1   barrier 3.42 eV
  C=C1OCC1C#CCN   barrier 3.45 eV
  C#CCC#CCN.C=O   barrier 4.05 eV  (loss of formaldehyde)

**CN(C#CCl)C1=CC1**
  C=C1C=C(Cl)[C]N1C   barrier 1.73 eV  ([1,5] shift of a group)
  C[N+](/[C-]=C/Cl)=C1C=C1   barrier 2.22 eV  ([1,5] hydrogen shift)

**CCN1C(F)=C(C)C1(C)Br**
  CC/N=C(F)/C(C)=C(\C)Br   barrier 1.10 eV  (ring opening)
  CC/N=C(F)/C(C)=C(/C)Br   barrier 1.31 eV  (ring opening)
  CC/N=C(F)\C(C)=C(/C)Br   barrier 1.56 eV  (ring opening)
  CCN1C(C)=C(C)C1(F)Br   barrier 1.72 eV  ([1,3] shift of a group)
  C=C.C[C@H]1C(F)=N[C@@]1(C)Br   barrier 2.42 eV  (loss of ethylene)

**CC/C=C/CC=N**
  C#N.C=CCCC   barrier 1.93 eV  (loss of hydrogen cyanide)
  CCC1CCC=N1   barrier 3.66 eV
  CCCC1CC=N1   barrier 3.87 eV
  C#N.C/C=C/CC   barrier 4.26 eV  (loss of hydrogen cyanide)